Computed reactant, transition state and product (gas phase, no zero-point energy; from a machine-learned potential, ±0.7 kcal/mol)

CO/C(=C/C(C)=O)C(F)=S → COC1=CC(C)=[O+]C1(F)[S-] (ring closure (ring of 5))

Start (Å)
C 1.6 -2.3 1.2
O 1.5 -1.1 0.4
C 0.4 -0.5 0.2
C 0.3 0.6 -0.6
C -0.9 1.4 -0.8
C -0.8 2.7 -1.6
O -2.0 1.0 -0.4
C -0.9 -1.0 0.9
F -1.5 -1.9 0.0
S -1.3 -0.8 2.4
H 2.5 -2.7 1.0
H 1.4 -2.1 2.2
H 0.8 -3.0 0.8
H 1.3 1.0 -0.9
H -0.1 3.3 -1.1
H -0.4 2.5 -2.6
H -1.7 3.1 -1.7

Saddle point (Å), 7 kcal/mol above the start
C 1.4 -2.4 1.2
O 1.6 -1.2 0.5
C 0.5 -0.4 0.2
C 0.7 0.8 -0.6
C -0.6 1.3 -0.8
C -0.9 2.6 -1.5
O -1.6 0.6 -0.3
C -0.9 -0.7 0.6
F -1.4 -1.7 -0.1
S -1.2 -0.6 2.2
H 2.3 -2.9 1.1
H 1.2 -2.1 2.3
H 0.5 -2.9 0.8
H 1.6 1.2 -0.9
H -0.3 3.4 -1.1
H -0.6 2.4 -2.6
H -2.0 2.8 -1.5

Product (Å), 5 kcal/mol from the start
C 1.3 -2.4 1.2
O 1.6 -1.2 0.5
C 0.6 -0.4 0.2
C 0.7 0.8 -0.5
C -0.5 1.3 -0.8
C -0.9 2.5 -1.5
O -1.5 0.5 -0.3
C -0.9 -0.6 0.5
F -1.4 -1.7 -0.1
S -1.0 -0.4 2.2
H 2.2 -3.0 1.0
H 1.1 -2.2 2.2
H 0.4 -2.9 0.7
H 1.7 1.3 -0.7
H -0.4 3.4 -1.1
H -0.7 2.4 -2.5
H -2.0 2.7 -1.4

Changing bonds at start, saddle and product (Å; atoms numbered as listed): O7-C8 2.62, 1.76, 1.48